Isomers, calculated energies in kcal/mol (gas phase, electronic energies; best shapes found; machine-learned potential, ±0.6 kcal/mol)

C/C=C\C(C=O)C(C)=O < C/C=C\C1COCC1=O < C=C(/C=C\C)C(=O)CO < C[C@@H]1C=C2COC[C@H]2O1 < C/C=C\C1COC=C1O
0.0, 3.9, 7.5, 12.7, 16.9

---

CCO[SiH](O)CC(C)C < COCC[SiH](O)C(C)C < CCOC[SiH](O)C(C)C
0.0, 38.1, 41.0

---

C=CC(=S)OC(N)=O < CC1OC(=N)OC1=S < NC(=O)OCC=C=S < C=CC(=S)OC(=N)O
0.0, 1.9, 4.6, 14.9

---

CC1(C)C=CB(N)CP1 < CC1(C)C=CNBCP1 < C#CC(C)(C)PCBN < CC1(C)[C-]=C[PH+]1CBN
0.0, 18.8, 42.8, 81.4